Lowest calculated barriers found (gas phase, electronic energies; closed-shell steps only)

Start: C=C[C@H](C)C[C@H](C=C)C(=O)OC
  C=C[C@H](C)C[C@]1(C=C)O[C@@H]1OC   barrier 385 ± 9 kJ/mol, ΔE = 159 ± 2 kJ/mol
  C=C[C@@H]1CCC[C@H](C(=O)OC)C1   barrier 435 ± 2 kJ/mol, ΔE = -94 ± 2 kJ/mol

Start: C=CCCC(C=C)C(C)=O
  CC(=O)C1CC=CCCC1   barrier 196 ± 2 kJ/mol, ΔE = -79 ± 2 kJ/mol
  C=CC1CCCCOC1=C   barrier 235 ± 2 kJ/mol, ΔE = 18 ± 2 kJ/mol
  C=CCCC1CCCC1=O   barrier 314 ± 9 kJ/mol, ΔE = -73 ± 2 kJ/mol